Easiest reactions found, calculated (gas phase, no zero-point energy; reactants and products apart; closed-shell steps only)

{
  "reactant": "CC1=NNCC1",
  "reactions_kj_mol": [
    {
      "product": "CC1=CC[NH2+][N-]1",
      "reaction_energy": 164,
      "barrier": 248,
      "error": 2,
      "type": "hydrogen shift"
    },
    {
      "product": "C=[NH+][N-]C(=C)C",
      "reaction_energy": 160,
      "barrier": 274,
      "error": 2,
      "type": "ring opening"
    },
    {
      "product": "CC1=[NH+][N-]CC1",
      "reaction_energy": 112,
      "barrier": 282,
      "error": 2,
      "type": "[1,2] hydrogen shift"
    },
    {
      "product": "C[C-]1CCN=[NH+]1",
      "reaction_energy": 112,
      "barrier": 282,
      "error": 2,
      "type": "[1,2] hydrogen shift"
    },
    {
      "product": "C=C1CCNN1",
      "reaction_energy": 61,
      "barrier": 319,
      "error": 2,
      "type": "[1,3] hydrogen shift"
    },
    {
      "product": "C/C=C(/C)N=N",
      "reaction_energy": 74,
      "barrier": 358,
      "error": 2
    },
    {
      "product": "CC1CCN=N1",
      "reaction_energy": 16,
      "barrier": 464,
      "error": 9,
      "type": "[1,3] hydrogen shift"
    }
  ]
}

{
  "reactant": "CC(S)N(C)F",
  "reactions_kj_mol": [
    {
      "product": "CC([S-])[NH+](C)F",
      "reaction_energy": 103,
      "barrier": 138,
      "error": 2,
      "type": "[1,3] hydrogen shift"
    },
    {
      "product": "CC(F)N(C)S",
      "reaction_energy": -150,
      "barrier": 179,
      "error": 2
    },
    {
      "product": "C=NC(C)S.F",
      "reaction_energy": -124,
      "barrier": 188,
      "error": 2,
      "type": "loss of hydrogen fluoride"
    },
    {
      "product": "C/N=C(/C)S.F",
      "reaction_energy": -160,
      "barrier": 198,
      "error": 9,
      "type": "loss of hydrogen fluoride"
    },
    {
      "product": "C/N=C(\\C)S.F",
      "reaction_energy": -147,
      "barrier": 213,
      "error": 2,
      "type": "loss of hydrogen fluoride"
    },
    {
      "product": "C/C=N/C.FS",
      "reaction_energy": -22,
      "barrier": 252,
      "error": 9
    }
  ]
}

{
  "reactant": "C/C=C(\\N)NC.C/N=C(\\O)F",
  "reactions_kj_mol": [
    {
      "product": "CCC(=N)NC.CNC(=O)F",
      "reaction_energy": -135,
      "barrier": 4,
      "error": 3
    }
  ]
}

{
  "reactant": "CCCN(CC)C(C)O",
  "reactions_kj_mol": [
    {
      "product": "CC=O.CCCNCC",
      "reaction_energy": 48,
      "barrier": 157,
      "error": 3,
      "type": "loss of acetaldehyde"
    },
    {
      "product": "C=CN(CC)CCC.O",
      "reaction_energy": 50,
      "barrier": 206,
      "error": 3,
      "type": "loss of water"
    }
  ]
}